Computed reactions, easiest found (gas phase, no zero-point energy; reactants and products apart; closed-shell steps only; from a machine-learned potential)

reactant: CS[C@]1(C(=S)C=O)S[C@H]1N
product: CSC(N)C(=S)C(=S)C=O
barrier: 82 ± 3 kJ/mol
reaction energy: 9 ± 3 kJ/mol

reactant: CS[C@]1(C(=S)C=O)S[C@H]1N
product: CSC([S-])(C=[NH2+])C(=S)C=O
barrier: 86 ± 3 kJ/mol
reaction energy: 40 ± 3 kJ/mol

reactant: CS[C@]1(C(=S)C=O)S[C@H]1N
product: CS[C@]12S[C@H]1N[C@H](O)C2=S
barrier: 148 ± 3 kJ/mol
reaction energy: -39 ± 3 kJ/mol

reactant: CS[C@]1(C(=S)C=O)S[C@H]1N
product: C=S.NC1S/C1=C(/S)C=O
barrier: 163 ± 3 kJ/mol
reaction energy: 110 ± 3 kJ/mol

reactant: CS[C@]1(C(=S)C=O)S[C@H]1N
product: CS[C@]1([C]S)S[C@H]1N.[C-]#[O+]
barrier: 253 ± 3 kJ/mol
reaction energy: 165 ± 3 kJ/mol

reactant: CCC([SiH2]C)N(C#CN)C=N
product: CC[C@H]([SiH2]C)N1[C][C@H](N)N=C1
barrier: 173 ± 3 kJ/mol
reaction energy: -5 ± 3 kJ/mol

reactant: CCC([SiH2]C)N(C#CN)C=N
product: C[SiH2][C@H]1[C@H](C)[C@H](N)[C]N1C=N
barrier: 248 ± 3 kJ/mol
reaction energy: -16 ± 3 kJ/mol

reactant: CCC([SiH2]C)N(C#CN)C=N
product: CC/C=[SiH]\C.N=CN=C=CN
barrier: 264 ± 3 kJ/mol
reaction energy: 148 ± 3 kJ/mol

reactant: CCC([SiH2]C)N(C#CN)C=N
product: CCC[SiH](C)N(C#CN)C=N
barrier: 297 ± 3 kJ/mol
reaction energy: -119 ± 3 kJ/mol

reactant: CCC([SiH2]C)N(C#CN)C=N
product: CC/C=[SiH]/C.NC#C/N=C\N
barrier: 305 ± 3 kJ/mol
reaction energy: 146 ± 3 kJ/mol

reactant: C=C1C[C@H](C)[C@H](C)[C@H](Cl)[C@H]1C
product: C=C[C@H](C)[C@H](Cl)[C@@H](C)C(=C)C
barrier: 266 ± 3 kJ/mol
reaction energy: 103 ± 3 kJ/mol

reactant: NC1(F)CCC1
product: F.N=C1CCC1
barrier: 191 ± 2 kJ/mol
reaction energy: 74 ± 2 kJ/mol

reactant: NC1(F)CCC1
product: F.NC1=CCC1
barrier: 202 ± 2 kJ/mol
reaction energy: 94 ± 2 kJ/mol

reactant: NC1(F)CCC1
product: FC1=CCC1.N
barrier: 342 ± 2 kJ/mol
reaction energy: 123 ± 2 kJ/mol

reactant: NC1(F)CCC1
product: CCCC(=N)F
barrier: 377 ± 2 kJ/mol
reaction energy: -40 ± 2 kJ/mol

reactant: O=C1PON=CC1CCl
product: O=C1C(CCl)C=N[PH]1=O
barrier: 156 ± 9 kJ/mol
reaction energy: -186 ± 3 kJ/mol

reactant: O=C1PON=CC1CCl
product: [O-]C1=PO[NH+]=CC1CCl
barrier: 228 ± 3 kJ/mol
reaction energy: 113 ± 3 kJ/mol

reactant: O=C1PON=CC1CCl
product: OC1=PON=CC1CCl
barrier: 250 ± 3 kJ/mol
reaction energy: 24 ± 3 kJ/mol

reactant: O=C1PON=CC1CCl
product: C=C1C=NOPC1=O.Cl
barrier: 251 ± 3 kJ/mol
reaction energy: 81 ± 3 kJ/mol

reactant: O=C1PON=CC1CCl
product: N=C1OPC(=O)C1CCl
barrier: 282 ± 3 kJ/mol
reaction energy: -147 ± 3 kJ/mol

reactant: O=C1PON=CC1CCl
product: [NH+]#CC(CCl)C(=O)P[O-]
barrier: 289 ± 3 kJ/mol
reaction energy: 119 ± 9 kJ/mol

reactant: O=C1PON=CC1CCl
product: OC1=C(CCl)C=NOP1
barrier: 319 ± 3 kJ/mol
reaction energy: 38 ± 3 kJ/mol

reactant: C=C1CC(C)(Cl)CO1
product: C=C1C=C(C)CO1.Cl
barrier: 221 ± 2 kJ/mol
reaction energy: 56 ± 2 kJ/mol

reactant: C=C1CC(C)(Cl)CO1
product: C=C1COC(=C)C1.Cl
barrier: 231 ± 3 kJ/mol
reaction energy: 94 ± 2 kJ/mol

reactant: C=C1CC(C)(Cl)CO1
product: C=C1CC(C)=CO1.Cl
barrier: 238 ± 2 kJ/mol
reaction energy: 70 ± 2 kJ/mol

reactant: C=C1CC(C)(Cl)CO1
product: C=C1C[C@H](C)[C@H](Cl)O1
barrier: 273 ± 2 kJ/mol
reaction energy: -9 ± 2 kJ/mol

reactant: C=C1CC(C)(Cl)CO1
product: C=C1CC(CCl)CO1
barrier: 311 ± 3 kJ/mol
reaction energy: 10 ± 2 kJ/mol

reactant: C=C1CC(C)(Cl)CO1
product: C#CCC(C)(Cl)CO
barrier: 361 ± 2 kJ/mol
reaction energy: 105 ± 2 kJ/mol

reactant: C=C1CC(C)(Cl)CO1
product: C=CCC(C)(Cl)C=O
barrier: 368 ± 3 kJ/mol
reaction energy: 23 ± 2 kJ/mol

reactant: C=C[SiH](C)CC
product: C/C=[SiH]/C.C=C
barrier: 260 ± 2 kJ/mol
reaction energy: 218 ± 2 kJ/mol

reactant: C=C[SiH](C)CC
product: CC[Si]1(C)CC1
barrier: 297 ± 9 kJ/mol
reaction energy: 33 ± 2 kJ/mol

reactant: C=C[SiH](C)CC
product: C[C@H]1[C@H](C)[SiH]1C
barrier: 321 ± 9 kJ/mol
reaction energy: 68 ± 2 kJ/mol

reactant: C=C[SiH](C)CC
product: CC[Si@H]1C[C@H]1C
barrier: 334 ± 9 kJ/mol
reaction energy: 79 ± 2 kJ/mol

reactant: C=C[SiH](C)CC
product: C=C.C=C[SiH2]C
barrier: 367 ± 2 kJ/mol
reaction energy: 140 ± 2 kJ/mol

reactant: C=C[SiH](C)CC
product: C=C.C=[SiH]CC
barrier: 382 ± 2 kJ/mol
reaction energy: 223 ± 2 kJ/mol

reactant: C=C[SiH](C)CC
product: C[SiH]1CCCC1
barrier: 405 ± 2 kJ/mol
reaction energy: -66 ± 2 kJ/mol

reactant: C=C=C1OC1F.C[Si]1=[NH+][CH-]C1O
product: C[Si]1=[NH+][CH-][C@H]1OC/C=C1\O[C@H]1F
barrier: 203 ± 4 kJ/mol
reaction energy: -121 ± 4 kJ/mol

reactant: CC1=CCPC1(C)Br
product: Br.CC1=CCP=C1C
barrier: 128 ± 2 kJ/mol
reaction energy: 49 ± 3 kJ/mol

reactant: CC1=CCPC1(C)Br
product: Br.CC1=CC=[PH]=C1C
barrier: 137 ± 2 kJ/mol
reaction energy: 67 ± 3 kJ/mol

reactant: CC1=CCPC1(C)Br
product: Br.C=C1PCC=C1C
barrier: 158 ± 2 kJ/mol
reaction energy: 78 ± 3 kJ/mol

reactant: CC1=CCPC1(C)Br
product: C=C/C(C)=C(/C)PBr
barrier: 202 ± 3 kJ/mol
reaction energy: 23 ± 2 kJ/mol

reactant: CC1=CCPC1(C)Br
product: CC1=PCCC1(C)Br
barrier: 274 ± 9 kJ/mol
reaction energy: -14 ± 2 kJ/mol

reactant: CC1=CCPC1(C)Br
product: C.CC1=CC=[PH]=C1Br
barrier: 332 ± 2 kJ/mol
reaction energy: 76 ± 2 kJ/mol

reactant: OC(=C=S)CF
product: [O-]C(=C=[SH+])CF
barrier: 189 ± 9 kJ/mol
reaction energy: 107 ± 2 kJ/mol

reactant: OC(=C=S)CF
product: C=C(O)C(F)=S
barrier: 215 ± 2 kJ/mol
reaction energy: -96 ± 2 kJ/mol

reactant: OC(=C=S)CF
product: O/C(C=S)=C\F
barrier: 222 ± 2 kJ/mol
reaction energy: -50 ± 2 kJ/mol

reactant: OC(=C=S)CF
product: O=C(C=S)CF
barrier: 225 ± 9 kJ/mol
reaction energy: -61 ± 2 kJ/mol

reactant: OC(=C=S)CF
product: C=C(O)[C]SF
barrier: 257 ± 2 kJ/mol
reaction energy: 57 ± 2 kJ/mol

reactant: C#CCCCC.C=C(C=S)OO
product: C=C(C=S)OOC(=C)CCCC
barrier: 199 ± 4 kJ/mol
reaction energy: -141 ± 4 kJ/mol

reactant: C#CCCCC.C=C(C=S)OO
product: C=C(C=S)OO/C=C/CCCC
barrier: 224 ± 4 kJ/mol
reaction energy: -124 ± 4 kJ/mol

reactant: CC1(O)CC=C1NN
product: C=C/C(NN)=C(\C)O
barrier: 130 ± 2 kJ/mol
reaction energy: -45 ± 2 kJ/mol

reactant: CC1(O)CC=C1NN
product: C[C@]12CC[C@@]1(NN)O2
barrier: 234 ± 2 kJ/mol
reaction energy: 43 ± 2 kJ/mol

reactant: CC1(O)CC=C1NN
product: CC1(O)CC/C1=N/N
barrier: 318 ± 2 kJ/mol
reaction energy: -42 ± 2 kJ/mol